Computed reactions, easiest found (electronic energies, gas phase; relative to separate molecules; machine-learned potential, ±1.2 kcal/mol)

reaction, barrier, reaction energy (kcal/mol)
C=CO.O=C1C=C(c2ccc(F)cc2)C(=O)N1>>O=CC[C@H]1C(=O)NC(=O)[C@@H]1c1ccc(F)cc1,19.9,-29.9
C=CO.O=C1C=C(c2ccc(F)cc2)C(=O)N1>>O=CCC1CC(F)=CC=C1C1=CC(=O)NC1=O,41.7,-1.2